Isomers, calculated energies in kcal/mol (electronic energies, gas phase; best shapes found; machine-learned potential, ±0.5 kcal/mol)

BC[C@@H]1OCC[C@H]1O < B/C=C/OCCCO < [BH2-]1C2COCCC[O+]12
0.0, 5.0, 13.2

---

BO/C(F)=C\C=C < [BH3-][o+]1cccc1F < B[O+]1[CH-]C=CC1F
0.0, 39.7, 67.9

---

C=CC(=N)SCF < C=CN[C]SCF < FCS[C@@]12C[C@@H]1N2
0.0, 32.3, 44.8

---

O=CCCBS < CC(BS)C=O < O[C@@H]1C[C@H]1BS < S[B-]1=CCC[OH+]1 < CC(O)/C=B/S
0.0, 0.2, 15.7, 22.4, 28.2

---

CCC(N)C1=CP1Cl < CCC(N)C=C=PCl < CCC(N)=C=CPCl < CCC(N)C#CPCl
0.0, 3.6, 7.1, 9.6

---

OC1=CSC2CCN1CO2 < O/C(=C/S)N1CC=COC1 < OC(C=S)N1CC=COC1 < [O-]C1=CSC2CC[NH+]1CO2
0.0, 12.8, 15.7, 17.2